Lowest calculated barriers found (gas phase, electronic energies; products apart; ±1.4 kJ/mol)

C=C=CC(=C)CC=O
- C=C=CC(=C)C.[C-]#[O+]: activation energy 197 kJ/mol, energy change -6 kJ/mol  (loss of carbon monoxide)
- C#C/C=C(\C)CC=O: activation energy 214 kJ/mol, energy change -1 kJ/mol  ([1,5] hydrogen shift)
- C=C1C=C2CC(C2)O1: activation energy 237 kJ/mol, energy change 177 kJ/mol
- C#CC.C=C=CC=O: activation energy 268 kJ/mol, energy change 149 kJ/mol